Calculated reaction path (electronic energies, gas phase; machine-learned potential, ±2 kJ/mol)

CC(=N)CCON → CC1(N)CCON1

Reactant (Å):
C -1.541 0.670 1.011
C -1.115 -0.123 -0.187
N -1.545 0.213 -1.341
C -0.171 -1.274 0.051
C 1.268 -0.822 0.294
O 1.781 -0.058 -0.784
N 1.430 1.321 -0.581
H -2.141 1.518 0.699
H -0.670 1.024 1.562
H -2.126 0.040 1.684
H -1.179 -0.426 -2.047
H -0.186 -1.934 -0.817
H -0.494 -1.849 0.922
H 1.910 -1.699 0.361
H 1.356 -0.246 1.215
H 0.765 1.530 -1.321
H 2.288 1.809 -0.817

Transition state (Å), 205 kJ/mol above it:
C -1.200 0.904 0.964
C -0.609 0.164 -0.221
N -1.317 0.351 -1.429
C -0.026 -1.217 0.124
C 1.470 -0.988 0.222
O 1.766 -0.001 -0.781
N 0.725 0.939 -0.652
H -1.440 1.926 0.672
H -0.536 0.912 1.832
H -2.132 0.415 1.238
H -1.331 -0.516 -1.956
H -0.255 -1.914 -0.679
H -0.436 -1.600 1.057
H 2.084 -1.852 -0.019
H 1.756 -0.600 1.204
H 0.055 1.052 -1.599
H 1.053 1.716 -0.073

Product (Å), at -48 kJ/mol:
C -1.273 1.060 0.737
C -0.400 0.263 -0.211
N -1.081 0.115 -1.481
C -0.002 -1.137 0.312
C 1.519 -1.120 0.206
O 1.805 -0.074 -0.725
N 0.892 0.968 -0.381
H -1.457 2.057 0.334
H -0.802 1.162 1.714
H -2.229 0.559 0.859
H -0.464 -0.368 -2.125
H -0.448 -1.904 -0.317
H -0.340 -1.293 1.335
H 1.956 -2.035 -0.187
H 1.984 -0.880 1.168
H -1.230 1.036 -1.877
H 1.199 1.282 0.543

Bond lengths, start to saddle to product (Å; atoms in order): N7–H16 1.02, 1.17, 2.60; C2–N7 2.95, 1.60, 1.48; N3–H16 2.66, 1.55, 1.01